Lowest calculated barriers found (gas phase, no zero-point energy; relative to separate molecules; products apart, ions in contact; closed-shell steps only)

Reactant: CCC1=C(C(=O)F)SC1
Product: C=C(CC)C(=S)C(=O)F
Barrier: 128 ± 3 kJ/mol
Reaction energy: 13 ± 3 kJ/mol

Reactant: CCC1=C(C(=O)F)SC1
Product: CCC1=C[SH+]/C1=C(\[O-])F
Barrier: 245 ± 3 kJ/mol
Reaction energy: 187 ± 3 kJ/mol

Reactant: CCC1=C(C(=O)F)SC1
Product: C/C=C1\CSC1=C=O.F
Barrier: 261 ± 3 kJ/mol
Reaction energy: 148 ± 3 kJ/mol

Reactant: CCC1=C(C(=O)F)SC1
Product: O/C(F)=C1/SCC12CC2
Barrier: 313 ± 3 kJ/mol
Reaction energy: 140 ± 3 kJ/mol

* * *

Reactant: C/C=C(\CC)C(C)(N)Cl
Product: C/C=C(\CC)C(C)=N.Cl
Barrier: 72 ± 3 kJ/mol
Reaction energy: 52 ± 3 kJ/mol

Reactant: C/C=C(\CC)C(C)(N)Cl
Product: C=C(N)/C(=C/C)CC.Cl
Barrier: 92 ± 3 kJ/mol
Reaction energy: 73 ± 3 kJ/mol

Reactant: C/C=C(\CC)C(C)(N)Cl
Product: C.C=CC(=C)C(C)(N)Cl
Barrier: 341 ± 9 kJ/mol
Reaction energy: 92 ± 3 kJ/mol

Reactant: C/C=C(\CC)C(C)(N)Cl
Product: C=C/C(CC)=C(\C)Cl.N
Barrier: 353 ± 3 kJ/mol
Reaction energy: 74 ± 3 kJ/mol

* * *

Reactant: C=CCC1CC=N1
Product: C=CC/C=N/C=C
Barrier: 142 ± 2 kJ/mol
Reaction energy: -29 ± 2 kJ/mol

Reactant: C=CCC1CC=N1
Product: C[C@@H]1C[C@@H]2C=CN12
Barrier: 219 ± 2 kJ/mol
Reaction energy: 63 ± 2 kJ/mol

Reactant: C=CCC1CC=N1
Product: C1=CN2CCCC12
Barrier: 236 ± 2 kJ/mol
Reaction energy: -22 ± 2 kJ/mol

Reactant: C=CCC1CC=N1
Product: C1=NCC1.C=C=C
Barrier: 299 ± 2 kJ/mol
Reaction energy: 157 ± 2 kJ/mol

Reactant: C=CCC1CC=N1
Product: C[C@@H]1C[C@@]12CC=N2
Barrier: 320 ± 9 kJ/mol
Reaction energy: 24 ± 2 kJ/mol

Reactant: C=CCC1CC=N1
Product: C[C@@H]1C[C@]12CC=N2
Barrier: 326 ± 9 kJ/mol
Reaction energy: 24 ± 2 kJ/mol

Reactant: C=CCC1CC=N1
Product: [C-]#[N+]C(C)CC=C
Barrier: 327 ± 2 kJ/mol
Reaction energy: -39 ± 2 kJ/mol

* * *

Reactant: CCPNC.OP1CCC1=S
Product: CCP[NH2+]C.[S-]C12CCP1O2
Barrier: 83 ± 3 kJ/mol
Reaction energy: 67 ± 3 kJ/mol

* * *

Reactant: C#CC(N)(O)[SiH3]
Product: C#CC(=O)[SiH3].N
Barrier: 170 ± 2 kJ/mol
Reaction energy: 42 ± 2 kJ/mol

Reactant: C#CC(N)(O)[SiH3]
Product: NC(O)=C=C[SiH3]
Barrier: 190 ± 2 kJ/mol
Reaction energy: -40 ± 2 kJ/mol

Reactant: C#CC(N)(O)[SiH3]
Product: OC1([SiH3])[C-]=C[NH2+]1
Barrier: 241 ± 2 kJ/mol
Reaction energy: 212 ± 2 kJ/mol

* * *

Reactant: CCC/N=C(/[O-])F
Product: CCCF.N#C[O-]
Barrier: 293 ± 2 kJ/mol
Reaction energy: -12 ± 2 kJ/mol

* * *

Reactant: CC1CC=C(CO)N1C
Product: C[C@@H]1CC[C@]2(CO2)N1C
Barrier: 202 ± 3 kJ/mol
Reaction energy: 39 ± 3 kJ/mol

Reactant: CC1CC=C(CO)N1C
Product: CC1CC=C([CH-]O)[NH+]1C
Barrier: 322 ± 3 kJ/mol
Reaction energy: 233 ± 3 kJ/mol

* * *

Reactant: CB1CNNC(F)(ON)C1
Product: C[B-]1=CN[NH2+]C(F)(ON)C1
Barrier: 215 ± 3 kJ/mol
Reaction energy: 169 ± 3 kJ/mol

Reactant: CB1CNNC(F)(ON)C1
Product: C=[N+]1NC(F)(ON)C[BH-]1C
Barrier: 238 ± 3 kJ/mol
Reaction energy: -4 ± 3 kJ/mol

Reactant: CB1CNNC(F)(ON)C1
Product: C[B-]1=C[NH2+]NC(F)(ON)C1
Barrier: 323 ± 3 kJ/mol
Reaction energy: 113 ± 3 kJ/mol

* * *

Reactant: FC(Cl)=C=C(S)C1(F)C=N1
Product: FC1=C(S)/C(=C(\F)Cl)N=C1
Barrier: 135 ± 9 kJ/mol
Reaction energy: -243 ± 3 kJ/mol

Reactant: FC(Cl)=C=C(S)C1(F)C=N1
Product: F/C(Cl)=C\C(=S)C1(F)C=N1
Barrier: 159 ± 3 kJ/mol
Reaction energy: -88 ± 3 kJ/mol

Reactant: FC(Cl)=C=C(S)C1(F)C=N1
Product: Cl.FC#CC(=S)C1(F)C=N1
Barrier: 175 ± 3 kJ/mol
Reaction energy: 108 ± 3 kJ/mol

Reactant: FC(Cl)=C=C(S)C1(F)C=N1
Product: F.FC1(C(=S)C#CCl)C=N1
Barrier: 196 ± 3 kJ/mol
Reaction energy: 44 ± 3 kJ/mol

Reactant: FC(Cl)=C=C(S)C1(F)C=N1
Product: FC1=CN1C(F)(Cl)C#CS
Barrier: 229 ± 3 kJ/mol
Reaction energy: 179 ± 3 kJ/mol

* * *

Reactant: CCC(O)C=C=C=C(Cl)NC
Product: CCC(O)C=C=C=C=NC.Cl
Barrier: 157 ± 3 kJ/mol
Reaction energy: 86 ± 3 kJ/mol

Reactant: CCC(O)C=C=C=C(Cl)NC
Product: CCC(O)CC#C/C(Cl)=N/C
Barrier: 199 ± 3 kJ/mol
Reaction energy: -57 ± 3 kJ/mol

Reactant: CCC(O)C=C=C=C(Cl)NC
Product: C=C=C=C(Cl)NC.CCC=O
Barrier: 264 ± 9 kJ/mol
Reaction energy: 63 ± 3 kJ/mol

Reactant: CCC(O)C=C=C=C(Cl)NC
Product: CC[C@@H]1O[C@@H]1C=C=C(Cl)NC
Barrier: 317 ± 3 kJ/mol
Reaction energy: 31 ± 3 kJ/mol

* * *

Reactant: ONC1NN1F.[O-]/C(Br)=C1/C2O[S+]12
Product: O[C@@](Br)(ON[C@H]1NN1F)[C-]1C2O[S+]12
Barrier: 181 ± 4 kJ/mol
Reaction energy: -11 ± 4 kJ/mol

Reactant: ONC1NN1F.[O-]/C(Br)=C1/C2O[S+]12
Product: O=C(Br)[C@@H]1SO[C@H]1ON[C@@H]1NN1F
Barrier: 184 ± 4 kJ/mol
Reaction energy: -64 ± 4 kJ/mol

Reactant: ONC1NN1F.[O-]/C(Br)=C1/C2O[S+]12
Product: ON[C@@H]1N(F)N1[C@@](O)(Br)[C-]1C2O[S+]12
Barrier: 202 ± 4 kJ/mol
Reaction energy: 18 ± 4 kJ/mol

* * *

Reactant: O=C1[C@@H]2CC[C@H]1O2
Product: O=C=CCCC=O
Barrier: 170 ± 8 kJ/mol
Reaction energy: -51 ± 1 kJ/mol

Reactant: O=C1[C@@H]2CC[C@H]1O2
Product: O=C[C@@]12CC[C@@H]1O2
Barrier: 333 ± 1 kJ/mol
Reaction energy: 58 ± 1 kJ/mol